Calculated start, saddle point and product (electronic energies, gas phase; machine-learned potential, ±2 kJ/mol)

C[C@@]1(C#N)C[C@H]1Cl → C/C(C#N)=C\CCl

Reactant (Å):
C 0.4 -1.4 -0.4
C -0.3 -0.1 -0.2
C -1.4 0.1 -1.1
N -2.3 0.3 -1.8
C -0.4 0.6 1.2
C 0.5 1.2 0.1
Cl 2.2 1.1 0.3
H 0.9 -1.5 -1.4
H -0.3 -2.2 -0.2
H 1.2 -1.5 0.4
H -1.3 1.1 1.4
H 0.1 0.0 2.0
H 0.1 2.1 -0.3

Transition state (Å), 223 kJ/mol above it:
C 0.3 -1.5 -0.4
C -0.3 -0.1 -0.6
C -1.1 0.1 -1.7
N -1.8 0.2 -2.7
C -0.1 0.8 1.6
C -0.1 1.0 0.3
Cl 2.0 1.6 0.2
H 0.9 -1.7 -1.3
H -0.4 -2.3 -0.3
H 1.0 -1.4 0.5
H -0.4 1.6 2.3
H 0.1 -0.2 2.0
H -0.5 1.9 -0.1

Product (Å), at -33 kJ/mol:
C 0.2 -1.5 -0.4
C -0.5 -0.1 -0.6
C -1.3 0.0 -1.8
N -1.9 0.1 -2.8
C 0.5 1.0 1.4
C -0.3 0.9 0.2
Cl 2.2 1.5 1.1
H 0.7 -1.7 -1.3
H -0.6 -2.2 -0.3
H 0.8 -1.5 0.4
H 0.1 1.7 2.1
H 0.6 -0.0 1.9
H -0.8 1.9 -0.1

Changing bonds at start, saddle and product (Å; atoms numbered as listed): C2-C5 1.52, 2.40, 2.50; C6-Cl7 1.75, 2.19, 2.70; C5-Cl7 2.81, 2.68, 1.80


CC(=N)CPN → C=C(C)N.N=P

Reactant (Å):
C -0.6 1.0 1.4
C -0.9 0.0 0.3
N -1.8 0.3 -0.6
C -0.1 -1.2 0.3
P 1.2 -1.3 -1.1
N 1.7 0.3 -1.3
H -1.2 1.9 1.3
H 0.5 1.3 1.4
H -0.8 0.5 2.4
H -1.8 -0.4 -1.3
H 0.5 -1.4 1.2
H -0.7 -2.1 0.1
H 0.2 -1.3 -2.1
H 1.0 1.1 -1.3
H 2.6 0.6 -0.9

Transition state (Å), 161 kJ/mol above it:
C -0.2 0.9 1.5
C -0.8 0.0 0.4
N -1.1 0.7 -0.7
C -0.5 -1.3 0.4
P 1.4 -1.0 -0.9
N 1.3 0.4 -1.5
H -0.9 1.7 1.7
H 0.8 1.3 1.2
H -0.1 0.3 2.4
H -1.5 0.1 -1.4
H -0.2 -1.8 1.3
H -1.0 -1.9 -0.4
H 0.7 -1.8 -1.9
H -0.1 0.9 -1.2
H 1.9 1.1 -1.0

Product (Å), at +117 kJ/mol:
C -0.2 0.9 1.3
C -0.8 -0.1 0.3
N -1.3 0.5 -0.8
C -0.8 -1.4 0.5
P 1.8 -1.1 -0.9
N 2.0 0.4 -1.3
H -1.0 1.6 1.6
H 0.6 1.5 0.9
H 0.1 0.4 2.2
H -1.5 -0.1 -1.6
H -0.6 -1.8 1.5
H -1.2 -2.1 -0.2
H 0.8 -1.5 -1.8
H -0.7 1.3 -1.2
H 2.7 0.9 -0.8

Changing bonds at start, saddle and product (Å; atoms numbered as listed): C4-P5 1.86, 2.28, 3.01; N6-H14 1.01, 1.49, 2.75; N3-H14 2.97, 1.17, 1.01


C=CC(C)(C)C(=C)BN → C=C1B(N)C(C)C1(C)C

Reactant (Å):
C -2.1 0.2 -1.4
C -1.0 -0.5 -1.1
C -0.4 -0.6 0.3
C -1.3 0.0 1.4
C -0.2 -2.1 0.6
C 0.9 0.2 0.2
C 2.1 -0.4 0.6
B 0.9 1.7 -0.3
N 2.0 2.2 -1.0
H -2.5 0.2 -2.4
H -2.7 0.7 -0.7
H -0.4 -0.9 -1.9
H -2.2 -0.5 1.4
H -1.4 1.1 1.2
H -0.8 -0.1 2.3
H 0.4 -2.6 -0.2
H 0.2 -2.2 1.6
H -1.2 -2.6 0.6
H 3.0 0.2 0.6
H 2.2 -1.4 1.0
H 0.0 2.4 -0.0
H 2.8 1.6 -1.3
H 2.0 3.1 -1.3

Transition state (Å), 185 kJ/mol above it:
C -1.3 1.1 -1.1
C -0.7 -0.2 -1.0
C -0.3 -0.7 0.4
C -1.4 -0.7 1.5
C 0.3 -2.1 0.3
C 0.7 0.4 0.6
C 1.6 0.6 1.6
B 0.5 1.1 -0.9
N 1.3 1.4 -2.0
H -1.6 1.5 -2.0
H -1.9 1.5 -0.2
H -0.6 -0.8 -1.9
H -2.2 -1.5 1.2
H -1.9 0.2 1.6
H -1.0 -1.0 2.4
H 1.1 -2.0 -0.5
H 0.8 -2.4 1.2
H -0.4 -2.8 -0.0
H 2.3 1.3 1.5
H 1.6 -0.1 2.5
H -0.3 2.1 -0.7
H 1.9 0.6 -2.3
H 1.8 2.2 -2.0

Product (Å), at -11 kJ/mol:
C -1.6 0.9 -1.1
C -0.5 -0.1 -1.0
C -0.2 -0.6 0.4
C -1.3 -0.5 1.5
C 0.3 -2.0 0.4
C 1.0 0.4 0.6
C 1.6 0.9 1.6
B 0.9 0.6 -1.0
N 1.8 1.1 -2.0
H -1.7 1.3 -2.1
H -2.6 0.5 -0.8
H -0.7 -0.9 -1.7
H -2.1 -1.1 1.3
H -1.6 0.6 1.6
H -0.9 -0.8 2.5
H 1.1 -2.1 -0.4
H 0.7 -2.3 1.3
H -0.5 -2.7 0.1
H 2.4 1.6 1.6
H 1.3 0.6 2.6
H -1.4 1.8 -0.5
H 1.6 1.1 -3.0
H 2.7 1.5 -1.8

Bond lengths, start to saddle to product (Å; atoms in order): B8-H21 1.19, 1.28, 2.72; C1-H21 3.40, 1.52, 1.09; C2-B8 2.99, 1.75, 1.60